Hydrogen transfer between molecules: 10 computed examples (gas phase, no zero-point energy; relative to separate molecules; products in contact; machine-learned potential)

(barrier, reaction energy; kJ/mol)
C[Si](C)(C)C1CN1.Cl | C[Si](C)(C)C1C[NH2+]1.[Cl-] | -42 ± 2 | -49 ± 2
N=CC1CC1.O=NC(=S)SS | O=NC(=S)S[S-].[NH2+]=CC1CC1 | -19 ± 3 | -31 ± 3
NC1=NCC1=S.[SiH3]C/C=C/S | NC1=[NH+]CC1=S.[SiH3]C/C=C/[S-] | 13 ± 3 | 3 ± 3
NC1=CCN1.S=CC(S)SS | NC1=[NH+]CC1.[S-]/C=C(\S)SS | 46 ± 3 | -95 ± 3
C#C/C(S)=C/N.OCSC#CF | C#C/C([S-])=C/N.OC[S+]=C=CF | 73 ± 4 | 20 ± 9
CP(C)C1CN1.O=[O+][O-] | CP(C)C1=[NH+]C1.[O-]OO | 80 ± 9 | 58 ± 9
C=CCC1CN1.O=[O+][O-] | C=CCC1=[NH+]C1.[O-]OO | 100 ± 9 | 82 ± 9
COCC1CN1.O=[O+][O-] | COCC1C=[NH+]1.[O-]OO | 110 ± 9 | 92 ± 9
Clc1ccc(C2CN2)cc1.O=[O+][O-] | Clc1ccc(C2C=[NH+]2)cc1.[O-]OO | 115 ± 9 | 93 ± 9
N=NCN.OCCOCS | N=[NH+]CN.[O-]CCOCS | 197 ± 3 | 136 ± 3